Isomers, calculated energies in kcal/mol (gas phase, electronic energies; best shapes found)

| isomer | energy |
|---|---|
| COC(C)(Cl)CF | 0.0 |
| CO[C@H](C)[C@H](F)Cl | 3.8 ± 0.5 |
| COC(CF)CCl | 7.3 ± 0.5 |

| isomer | energy |
|---|---|
| CN=C=C(C)C(=N)PN | 0.0 |
| CN=C=C(C)/C(N)=P\N | 4.5 ± 0.7 |
| C/N=C/C(C)=C(/[NH-])P=[NH2+] | 10.6 ± 2.1 |

| isomer | energy |
|---|---|
| O=C1[C@H](CO)C[Si@H]1Cl | 0.0 |
| O=C1[SiH2]OCC1CCl | 2.7 ± 0.6 |
| OCC1=C(O)[SiH2]C1Cl | 38.5 ± 0.6 |
| O=C1[SiH2][C@H](Cl)[C@H]1CO | 40.8 ± 0.6 |
| O=C[C@@H]1[C@@H](Cl)[SiH2][C@H]1O | 41.1 ± 0.6 |
| O=C=[SiH]C(Cl)CCO | 45.8 ± 0.6 |
| OC[C@H]1C(O)=[SiH][C@@H]1Cl | 66.6 ± 0.6 |

| isomer | energy |
|---|---|
| C=C/C(C)=C(\C)SN | 0.0 |
| C=C(CC)C(=C)SN | 1.5 ± 0.6 |
| C=C(SN)C1(C)CC1 | 8.3 ± 0.6 |

| isomer | energy |
|---|---|
| C=CCC(=O)[Si](C)(C)C=C | 0.0 |
| C=C1C2(CCCO2)[Si]1(C)C | 25.1 ± 0.7 |
| C=CCC1(O)C(=C)[Si]1(C)C | 31.8 ± 0.7 |

| isomer | energy |
|---|---|
| C=C(C)C(=C)OCCl | 0.0 |
| CC1=C(OCCl)CC1 | 5.8 ± 0.6 |
| C=C=C(CC)OCCl | 17.5 ± 0.6 |